Calculated relative energies of isomers, eV (gas phase, no zero-point energy; best shapes found; ±0.03 eV)

C=C1P[C@H]1[C@@](F)(C#N)CC  0.00
C#C[C@H]1PN=C[C@@]1(F)CC  0.03
C#C[C@@H](P)[C@@](F)(C#N)CC  0.39
CC/C(F)=C/N=C\C#CP  0.90
C#C[C@H]1PN[C][C@@]1(F)CC  1.48
CCC(F)=C=NC=C=CP  1.86